Calculated reactions, lowest barriers found (gas phase, electronic energies; reactants and products apart; closed-shell steps only; ±0.7 kcal/mol)

Reactant: CN/C(N)=C(/CN)N(C)O
Product: C/N=C(N)/C(CN)=N/C.O
Barrier: 12.1 kcal/mol
Reaction energy: -35.2 kcal/mol

Reactant: CC[C@@H]1[NH+]=CC(=O)[C@@]12[BH2-]C2
Product: BC/C(=C/CC)C(=O)C=N
Barrier: 25.7 kcal/mol
Reaction energy: -1.8 kcal/mol

Reactant: CC[C@@H]1[NH+]=CC(=O)[C@@]12[BH2-]C2
Product: BCC1C([O-])=C[NH+]=C1CC
Barrier: 31.9 kcal/mol
Reaction energy: 0.4 kcal/mol

Reactant: C#CC(CC)/C(CN)=N/N
Product: C#C/C(CC)=C(\CN)NN
Barrier: 65.2 kcal/mol
Reaction energy: 7.6 kcal/mol

Reactant: C#CC(CC)/C(CN)=N/N
Product: C#CC(CC)/C(CN)=[NH+]/[NH-]
Barrier: 72.9 kcal/mol
Reaction energy: 21.6 kcal/mol

Reactant: COOCC=O.[CH2-][S+](C)C
Product: COCS(C)(C)OCC=O
Barrier: 13.6 kcal/mol
Reaction energy: -62.9 kcal/mol

Reactant: COOCC=O.[CH2-][S+](C)C
Product: CO.O=CC=O.[CH2-][S+](C)C
Barrier: 14.7 kcal/mol
Reaction energy: -44.2 kcal/mol